Computed reactions, easiest found (electronic energies, gas phase; reactants and products apart; machine-learned potential)

Start: COC(N)C=C=O
→ COC(=O)/C=C/N: barrier 22.6 ± 0.5 kcal/mol, reaction energy -29.2 ± 0.5 kcal/mol  ([1,3] shift of a group)
→ C=C=O.COC=N: barrier 59.7 ± 0.5 kcal/mol, reaction energy +9.2 ± 0.5 kcal/mol  (loss of ketene)
→ COC1C=C(O)N1: barrier 66.7 ± 0.6 kcal/mol, reaction energy +18.0 ± 0.5 kcal/mol

* * *

Start: C1=CCC=C1.O=C(O)CO
→ O=C(CO)OC1C=CCC1: barrier 30.4 ± 0.4 kcal/mol, reaction energy -12.3 ± 0.4 kcal/mol  (addition)
→ OC[C@]1(O)O[C@@H]2C=C[C@H]1C2: barrier 32.4 ± 0.4 kcal/mol, reaction energy +4.4 ± 0.4 kcal/mol  ([4+2] cycloaddition)
→ O=C(CO)OC1CC=CC1: barrier 36.0 ± 0.4 kcal/mol, reaction energy -12.7 ± 0.4 kcal/mol  (addition)
→ O=C(O)[C@H](O)[C@H]1C=CCC1: barrier 41.7 ± 2.0 kcal/mol, reaction energy -21.4 ± 0.4 kcal/mol  (addition)
→ O/C=C(/O)OC1CC=CC1: barrier 48.1 ± 0.4 kcal/mol, reaction energy +15.0 ± 0.4 kcal/mol  (addition)
→ O=C(O)COC1C=CCC1: barrier 51.6 ± 0.4 kcal/mol, reaction energy -8.3 ± 0.4 kcal/mol  (addition)
→ O=C(O)COC1CC=CC1: barrier 56.9 ± 0.4 kcal/mol, reaction energy -9.6 ± 0.4 kcal/mol  (addition)
→ OCC(O)OC1C=CC=C1: barrier 60.6 ± 0.4 kcal/mol, reaction energy +14.7 ± 0.4 kcal/mol  (addition)
→ O.O=C(O)CC1=CC=CC1: barrier 105.7 ± 0.4 kcal/mol, reaction energy -14.2 ± 0.4 kcal/mol

* * *

Start: CC(=O)O.O=C(O)CCc1ccccc1
→ CC(=O)OC(O)(O)CCc1ccccc1: barrier 17.0 ± 0.6 kcal/mol, reaction energy +2.3 ± 0.6 kcal/mol  (addition)
→ C=C(O)OC(O)(O)CCc1ccccc1: barrier 49.9 ± 0.6 kcal/mol, reaction energy +29.7 ± 0.6 kcal/mol  (addition)

* * *

Start: C=CO.O=C(O)CCC(=O)O
→ CC(O)OC(=O)CCC(=O)O: barrier 24.5 ± 0.4 kcal/mol, reaction energy -21.1 ± 0.4 kcal/mol  (addition)
→ O=CCC(O)(O)CCC(=O)O: barrier 25.4 ± 0.4 kcal/mol, reaction energy -9.5 ± 0.5 kcal/mol  (addition)
→ CC(O)O/C(O)=C\CC(=O)O: barrier 41.0 ± 0.4 kcal/mol, reaction energy +2.4 ± 0.4 kcal/mol  (addition)
→ C=COC(=O)CCC(=O)O.O: barrier 42.7 ± 0.5 kcal/mol, reaction energy -0.6 ± 0.5 kcal/mol